Calculated reactions (gas phase, no zero-point energy; relative to separate molecules; products apart, ions in contact; from a machine-learned potential)

C[S+](C)[CH2-:2].O=C(F)[CH2:1]CCO → C[S+](C)[CH3:2].[O-]/C(F)=[CH:1]\CCO (hydrogen transfer between molecules): broken C1–H3; formed H3–C2; barrier 24 ± 1 kcal/mol; ΔE -1 ± 1 kcal/mol


C[C@@](Cl)(C[BH:3]C)[C@@](F)(Cl)[CH:2]=[CH2:1] → C[C@@]1(Cl)C[B:3](C)[CH2:1][CH2:2][C@]1(F)Cl (rearrangement): broken B3–H4; formed C1–B3, C2–H4; barrier 12 ± 1 kcal/mol; ΔE -33 ± 1 kcal/mol

C=C[C@](F)(Cl)[C@:1](C)([Cl:2])[CH2:3]BC → C=CC(F)(Cl)/[C:1](C)=[CH:3]/BC.[ClH:2] (loss of hydrogen chloride): broken C1–Cl2, C3–H4; formed Cl2–H4; barrier 53 ± 1 kcal/mol; ΔE +17 ± 1 kcal/mol

C=C[C@](F)(Cl)[C@:1](CBC)([CH3:2])[Cl:3] → C=CC(F)(Cl)[C:1](CBC)=[CH2:2].[ClH:3] (loss of hydrogen chloride): broken C1–Cl3, C2–H4; formed Cl3–H4; barrier 58 ± 1 kcal/mol; ΔE +20 ± 1 kcal/mol


C/C(C=[S:1])=C/[NH:2]O → CC(=C/[SH:1])/C=[N:2]/O ([1,5] hydrogen shift): broken N2–H3; formed S1–H3; barrier 5 ± 1 kcal/mol; ΔE -7 ± 1 kcal/mol

C/C(C=[S:1])=C/[NH:2][OH:3] → Cc1c[s:1][n:2]c1.[OH2:3] (loss of water): broken N2–O3, N2–H4; formed S1–N2, O3–H4; barrier 33 ± 1 kcal/mol; ΔE -50 ± 1 kcal/mol

C/C(=C/N[OH:3])[CH:1]=[S:2] → CC1=CN[O:3][CH:1]1[SH:2] (rearrangement): broken O3–H4; formed C1–O3, S2–H4; barrier 39 ± 1 kcal/mol; ΔE -1 ± 1 kcal/mol

C/C(=C/N[OH:3])[CH:1]=[S:2] → CC1=CN[O:3][S:2][CH2:1]1 (rearrangement): broken O3–H4; formed C1–H4, S2–O3; barrier 46 ± 2 kcal/mol; ΔE +7 ± 1 kcal/mol

C/C(C=[S:1])=C/[NH:2][OH:3] → C/C(C=[NH:2])=C/[S:1][OH:3] ([1,5] shift of a group): broken N2–O3; formed S1–O3; barrier 49 ± 1 kcal/mol; ΔE -26 ± 1 kcal/mol

C/[C:1](C=S)=C/[NH:2]O → C[CH:1](C=S)/C=[N:2]/O ([1,3] hydrogen shift): broken N2–H3; formed C1–H3; barrier 55 ± 1 kcal/mol; ΔE -1 ± 1 kcal/mol